Computed reactions, easiest found (gas phase, no zero-point energy; reactants and products apart; closed-shell steps only)

CSC(=O)CC1CCC1.O

| product | reaction energy (kJ/mol) | barrier (kJ/mol) |
|---|---|---|
| CS.O=C(O)CC1CCC1 | -6 ± 3 | 178 ± 3 |

CCN(N)C(=O)NC

| product | reaction energy (kJ/mol) | barrier (kJ/mol) |
|---|---|---|
| CC[NH+](N)/C([O-])=N/C | 119 ± 2 | 196 ± 2 |
| CCN(N)/C(O)=N\C | 94 ± 2 | 212 ± 2 |
| CCN1NC1(O)NC | 158 ± 2 | 286 ± 2 |
| C/C=N\C(=O)NC.N | -19 ± 2 | 304 ± 2 |
| CCNN.CN=C=O | 117 ± 2 | 388 ± 2 |
| C=N.CCN(N)[C]O | 291 ± 2 | 389 ± 2 |

B/C(C)=C(\C)F.CC(O)(O)Cl

| product | reaction energy (kJ/mol) | barrier (kJ/mol) |
|---|---|---|
| B[C@H](C)[C@@](C)(F)O[C@@](C)(O)Cl | -44 ± 3 | 177 ± 3 |
| B/C(C)=C(\C)OC(C)(O)Cl.F | 2 ± 3 | 230 ± 3 |

C[C@]1(N)N=C[C@@H](O)O1

| product | reaction energy (kJ/mol) | barrier (kJ/mol) |
|---|---|---|
| CC(=N)/N=C\C(O)O | 49 ± 2 | 170 ± 2 |
| CC(N)(O)/N=C\C=O | 65 ± 2 | 199 ± 2 |
| CC(=N)OC(O)C=N | 48 ± 2 | 282 ± 2 |

C=[O+][O-].CSC(C)=O

| product | reaction energy (kJ/mol) | barrier (kJ/mol) |
|---|---|---|
| CSC1(C)OCOO1 | -179 ± 2 | -3 ± 2 |
| C=O.CC(=O)S(C)=O | -279 ± 2 | 31 ± 2 |

C=CC=C.CSC(=O)CCC(C)=O

| product | reaction energy (kJ/mol) | barrier (kJ/mol) |
|---|---|---|
| C=CC(C)O/C(C)=C\CC(=O)SC | 1 ± 4 | 166 ± 4 |
| C=C=CCC(C)(O)CCC(=O)SC | 14 ± 4 | 208 ± 4 |

C=C1CCCC1(CC)N(N)P

| product | reaction energy (kJ/mol) | barrier (kJ/mol) |
|---|---|---|
| CC[C@]12CCC[C@@H]1CPN2N | -61 ± 3 | 349 ± 3 |

CS.CSC(=O)CC(F)(F)F

| product | reaction energy (kJ/mol) | barrier (kJ/mol) |
|---|---|---|
| CSC(O)(CC(F)(F)F)SC | -7 ± 3 | 187 ± 3 |
| CC(F)(F)F.CSC(=O)SC | -42 ± 3 | 302 ± 3 |
| CSOC(CC(F)(F)F)SC | 53 ± 3 | 329 ± 9 |
| CSSC.O=CCC(F)(F)F | 28 ± 3 | 329 ± 9 |
| CSC(O)(CS)CC(F)(F)F | -16 ± 3 | 346 ± 3 |
| CC(F)(F)F.CSC(=O)CS | -22 ± 3 | 394 ± 3 |